Computed activation energies (gas phase, no zero-point energy; relative to separate molecules)

NOC1(S)CO1.O=C1CCC1O

| product | barrier (kcal/mol) |
|---|---|
| NO[C@]1(S[C@@]2(O)CC[C@@H]2O)CO1 | 38.4 ± 0.8 |


C[C@H]1C[C@@H]1C(F)=S

| product | barrier (kcal/mol) |
|---|---|
| C=CC/C=C(\F)S | 52.1 ± 0.5 |
| CC1CC1=C=S.F | 64.2 ± 0.5 |
| CC(C=C=S)CF | 67.2 ± 2.1 |
| CC1C/C1=C(\F)S | 69.4 ± 0.5 |


C/N=N\C=O.CC(=S)OCCl

| product | barrier (kcal/mol) |
|---|---|
| CN1N=COC(C)(OCCl)S1 | 24.0 ± 0.8 |
| C=NN(C=O)SC(C)OCCl | 35.4 ± 0.8 |


COOC(=O)O.OC1=CN=C=C1

| product | barrier (kcal/mol) |
|---|---|
| COOC1(O)C=CN=C1.O=C=O | -0.3 ± 0.8 |


CC/C=C\C(C)(F)OC

| product | barrier (kcal/mol) |
|---|---|
| C=O.CCC/C=C(/C)F | 53.5 ± 0.6 |
| C/C=C/C=C(/C)F.CO | 68.6 ± 0.6 |
| C/C=C/C=C(\C)F.CO | 84.0 ± 0.6 |


CC#CC(N)=O.OC(F)F

| product | barrier (kcal/mol) |
|---|---|
| C/C=C(/OC(F)F)C(N)=O | 51.1 ± 0.7 |
| CC(=C=C(N)O)C(O)(F)F | 65.2 ± 0.7 |